[1,4] hydrogen shift, calculated reaction energy and barrier (gas phase, no zero-point energy)

(reaction energy, barrier; kcal/mol)
C/N=C(\N)CS>>CNC(=[NH2+])C[S-]  10 ± 1  13 ± 1
CC(O)OC(Cl)=C=C[SiH3]>>C/C(O)=[O+]/[C-](Cl)/C=C/[SiH3]  29 ± 2  47 ± 1
CCCCC(=O)C(=O)CN>>CCCC/C(O)=C(\[O-])C=[NH2+]  25 ± 1  49 ± 1
C[C@]12CC=C[C@H](N1)[C@@]2(O)Cl>>C[C@]12CC=C[C@H]([NH2+]1)[C@@]2([O-])Cl  20 ± 1  29 ± 1
[O-]/C(F)=C1\[NH2+]C1(F)Br>>O/C(F)=C1\NC1(F)Br  2 ± 1  20 ± 1
NCC(S)=C=C=C=O>>NCC([S-])=C=CC#[O+]  15 ± 1  45 ± 1